Easiest reactions found, calculated (gas phase, no zero-point energy; products apart; machine-learned potential, ±0.8 kcal/mol)

product, barrier, reaction energy (kcal/mol)

**CC(=O)CCC(Cl)CC(=O)O**
CC1=CCC(Cl)CC(O)(O)O1	47.3	19.6
CC(=O)CC/C=C/C(=O)O.Cl	54.3	18.6  (loss of hydrogen chloride)
C=C(C)O.C=C(Cl)CC(=O)O	67.2	37.5
C=C(O)CCC(Cl)CC(=O)O	69.8	12.2  ([1,3] hydrogen shift)
C/C(O)=C/CC(Cl)CC(=O)O	73.0	10.2  ([1,3] hydrogen shift)
CC(=O)CCC(C)Cl.O=C=O	76.7	-6.4  (loss of carbon dioxide)
C=C=O.CCC(Cl)CC(=O)O	93.8	28.6  (loss of ketene)